Isomers, calculated energies in kcal/mol (gas phase, no zero-point energy; best shapes found; ±0.6 kcal/mol)

isomer,energy
CCC1=C(Br)C(F)CO1,0
C/C=C1\OC[C@@H](F)[C@@H]1Br,1
C/C=C1\OC[C@@H](F)[C@H]1Br,3
CC=C=C(Br)C(F)CO,27

isomer,energy
C=C(CCCC=O)OC,0
COC1=CCCCOC1,4
C=C(CC/C=C/O)OC,8